Computed reactions, easiest found (gas phase, electronic energies; relative to separate molecules; products apart, ions in contact; closed-shell steps only; from a machine-learned potential)

reactant: CCC(C)=C=C(NC)OC
product: [CH2-]/[NH+]=C(\C=C(\C)CC)OC
barrier: 37.7 ± 0.7 kcal/mol
reaction energy: 16.5 ± 0.7 kcal/mol

reactant: CCC(C)=C=C(NC)OC
product: C=[O+][C-](/C=C(\C)CC)NC
barrier: 40.8 ± 0.7 kcal/mol
reaction energy: 30.1 ± 2.1 kcal/mol

reactant: CCC(C)=C=C(NC)OC
product: CC/C(C)=C/C(=N/C)OC
barrier: 45.8 ± 0.7 kcal/mol
reaction energy: -19.2 ± 0.7 kcal/mol

reactant: CCC(C)=C=C(NC)OC
product: C=N.CCC(C)C#COC
barrier: 55.6 ± 0.7 kcal/mol
reaction energy: 32.6 ± 0.7 kcal/mol

reactant: CCC(C)=C=C(NC)OC
product: CC/C(C)=C(\C)C(=O)NC
barrier: 55.9 ± 0.7 kcal/mol
reaction energy: -49.3 ± 0.7 kcal/mol

reactant: CCC(C)=C=C(NC)OC
product: CCC(C)=C=C=NC.CO
barrier: 62.2 ± 0.7 kcal/mol
reaction energy: 21.1 ± 0.7 kcal/mol

reactant: CCC(C)=C=C(NC)OC
product: C=C.CC#CC(NC)OC
barrier: 63.2 ± 0.7 kcal/mol
reaction energy: 32.1 ± 0.7 kcal/mol

reactant: CCC(C)=C=C(NC)OC
product: CC/C(C)=C\C(=N\C)OC
barrier: 71.2 ± 0.7 kcal/mol
reaction energy: -21.4 ± 0.7 kcal/mol


reactant: CC/C=C(/CC)C(=S)PCl
product: C/C=C/C(CC)=C(\S)PCl
barrier: 27.2 ± 0.7 kcal/mol
reaction energy: -2.3 ± 0.7 kcal/mol

reactant: CC/C=C(/CC)C(=S)PCl
product: CCC1=C(PCl)SC(C)C1
barrier: 55.0 ± 0.7 kcal/mol
reaction energy: -20.0 ± 0.7 kcal/mol

reactant: CC/C=C(/CC)C(=S)PCl
product: C=C.CCC=C=C(S)PCl
barrier: 59.2 ± 0.8 kcal/mol
reaction energy: 39.2 ± 0.7 kcal/mol


reactant: O=C(O)C(Cl)CC[O-]
product: [O-]/C(O)=C(/Cl)CCO
barrier: 2.1 ± 0.6 kcal/mol
reaction energy: -16.8 ± 0.6 kcal/mol

reactant: O=C(O)C(Cl)CC[O-]
product: C=CC(=O)O.C=O.[Cl-]
barrier: 15.6 ± 0.6 kcal/mol
reaction energy: -19.2 ± 0.6 kcal/mol

reactant: O=C(O)C(Cl)CC[O-]
product: O=C(O)/C=C/CO.[Cl-]
barrier: 34.6 ± 0.6 kcal/mol
reaction energy: -43.6 ± 0.6 kcal/mol

reactant: O=C(O)C(Cl)CC[O-]
product: C1CO1.[O-]/C(O)=C/Cl
barrier: 39.6 ± 0.6 kcal/mol
reaction energy: 24.2 ± 0.6 kcal/mol


reactant: O=C=C1C(=O)C2(F)CCN12
product: O=C1C2=NCCC1(F)C2=O
barrier: 36.7 ± 0.7 kcal/mol
reaction energy: 23.4 ± 0.7 kcal/mol

reactant: O=C=C1C(=O)C2(F)CCN12
product: FC1=NCC1.O=C=C=C=O
barrier: 61.8 ± 0.7 kcal/mol
reaction energy: -8.6 ± 0.7 kcal/mol

reactant: O=C=C1C(=O)C2(F)CCN12
product: O=C(C#CO)C1(F)CC=N1
barrier: 69.0 ± 0.7 kcal/mol
reaction energy: 18.0 ± 0.7 kcal/mol


reactant: CS(=O)(=O)C/N=C(/[O-])F
product: CS(=O)([O-])=CN=C=O.F
barrier: 19.7 ± 0.6 kcal/mol
reaction energy: 16.1 ± 0.6 kcal/mol

reactant: CS(=O)(=O)C/N=C(/[O-])F
product: CS(=O)(=O)CF.N#C[O-]
barrier: 75.6 ± 0.6 kcal/mol
reaction energy: 8.2 ± 0.7 kcal/mol


reactant: FC#C[C@H]1C[C@H]1F
product: FC#C/C=C\CF
barrier: 60.7 ± 2.1 kcal/mol
reaction energy: -10.4 ± 0.5 kcal/mol

reactant: FC#C[C@H]1C[C@H]1F
product: C/C(F)=C/C#CF
barrier: 63.0 ± 0.5 kcal/mol
reaction energy: -16.5 ± 0.5 kcal/mol

reactant: FC#C[C@H]1C[C@H]1F
product: C=C(F)CC#CF
barrier: 64.5 ± 2.1 kcal/mol
reaction energy: -10.9 ± 0.5 kcal/mol

reactant: FC#C[C@H]1C[C@H]1F
product: C=CC=C=C(F)F
barrier: 74.5 ± 0.5 kcal/mol
reaction energy: -25.9 ± 0.5 kcal/mol

reactant: FC#C[C@H]1C[C@H]1F
product: FC(F)=C1[C@@H]2C[C@H]12
barrier: 75.5 ± 0.5 kcal/mol
reaction energy: -5.8 ± 0.5 kcal/mol

reactant: FC#C[C@H]1C[C@H]1F
product: FC=C=C/C=C\F
barrier: 80.0 ± 2.1 kcal/mol
reaction energy: -25.5 ± 0.5 kcal/mol

reactant: FC#C[C@H]1C[C@H]1F
product: F.FC#CC1C=C1
barrier: 80.7 ± 0.5 kcal/mol
reaction energy: 34.6 ± 0.5 kcal/mol

reactant: FC#C[C@H]1C[C@H]1F
product: F/C=C1/[C@H]2[C@@H](F)[C@@H]12
barrier: 89.7 ± 0.5 kcal/mol
reaction energy: -7.3 ± 0.5 kcal/mol


reactant: CC(N)([O-])Cc1ccc(C(F)(F)F)cc1
product: CC(N)(O)Cc1[c-]cc(C(F)(F)F)cc1
barrier: 13.9 ± 1.1 kcal/mol
reaction energy: 12.7 ± 1.1 kcal/mol

reactant: CC(N)([O-])Cc1ccc(C(F)(F)F)cc1
product: CC(N)=O.[CH2-]c1ccc(C(F)(F)F)cc1
barrier: 14.3 ± 1.1 kcal/mol
reaction energy: -8.8 ± 1.1 kcal/mol


reactant: CCC1COC1(F)F
product: C=CCC.O=C(F)F
barrier: 55.8 ± 0.6 kcal/mol
reaction energy: 5.4 ± 0.6 kcal/mol

reactant: CCC1COC1(F)F
product: CCC1=C(F)OC1.F
barrier: 67.3 ± 0.6 kcal/mol
reaction energy: 35.6 ± 0.6 kcal/mol

reactant: CCC1COC1(F)F
product: C=O.CCC=C(F)F
barrier: 77.1 ± 0.6 kcal/mol
reaction energy: 30.2 ± 0.6 kcal/mol

reactant: CCC1COC1(F)F
product: CCC(CO)=C(F)F
barrier: 97.5 ± 0.6 kcal/mol
reaction energy: 10.8 ± 0.6 kcal/mol


reactant: CC(N)([O-])CCc1ccccc1
product: CC(N)(O)C[CH-]c1ccccc1
barrier: 14.2 ± 0.8 kcal/mol
reaction energy: 5.5 ± 0.8 kcal/mol

reactant: CC(N)([O-])CCc1ccccc1
product: [CH2-]C(N)(O)CCc1ccccc1
barrier: 43.4 ± 0.8 kcal/mol
reaction energy: 29.7 ± 0.8 kcal/mol

reactant: CC(N)([O-])CCc1ccccc1
product: CC(N)(O)[CH-]Cc1ccccc1
barrier: 44.2 ± 0.8 kcal/mol
reaction energy: 28.7 ± 0.8 kcal/mol

reactant: CC(N)([O-])CCc1ccccc1
product: [CH2-]C(C)(N)OCc1ccccc1
barrier: 82.3 ± 0.9 kcal/mol
reaction energy: 45.6 ± 0.8 kcal/mol


reactant: F/C=C\CNS.NC1=CCC1P
product: F/C=C\CNS.N=C1CCC1P
barrier: 33.0 ± 0.8 kcal/mol
reaction energy: -4.0 ± 0.8 kcal/mol

reactant: F/C=C\CNS.NC1=CCC1P
product: NC1=C(P)C[C@H]1[C@H](CF)CNS
barrier: 37.2 ± 0.9 kcal/mol
reaction energy: -27.6 ± 0.8 kcal/mol

reactant: F/C=C\CNS.NC1=CCC1P
product: N=C1[C@@H](P)C[C@H]1[C@H](F)CCNS
barrier: 38.4 ± 0.8 kcal/mol
reaction energy: -32.0 ± 0.8 kcal/mol

reactant: F/C=C\CNS.NC1=CCC1P
product: N[C@]1([C@H](F)/C=C\NS)CC[C@H]1P
barrier: 41.2 ± 0.9 kcal/mol
reaction energy: -28.9 ± 0.8 kcal/mol

reactant: F/C=C\CNS.NC1=CCC1P
product: NC1=CC[C@H]1P[C@H](CF)CNS
barrier: 78.2 ± 0.8 kcal/mol
reaction energy: -26.0 ± 0.8 kcal/mol


reactant: C#CCC([O-])(OO)SC
product: C#CCC(=O)OO.C[S-]
barrier: 7.8 ± 0.6 kcal/mol
reaction energy: 2.6 ± 0.7 kcal/mol

reactant: C#CCC([O-])(OO)SC
product: C#CCC([O-])(O)OSC
barrier: 10.1 ± 0.6 kcal/mol
reaction energy: -46.2 ± 0.6 kcal/mol

reactant: C#CCC([O-])(OO)SC
product: C#CC([O-])(COO)SC
barrier: 59.5 ± 0.6 kcal/mol
reaction energy: 10.0 ± 0.6 kcal/mol

reactant: C#CCC([O-])(OO)SC
product: C#CCC(=O)[S-].COO
barrier: 64.1 ± 0.6 kcal/mol
reaction energy: -10.1 ± 0.6 kcal/mol


reactant: C/C=C(\C=N\NC)CO
product: C/C=C(/CO)C/N=N/C
barrier: 70.0 ± 0.6 kcal/mol
reaction energy: 6.8 ± 0.6 kcal/mol

reactant: C/C=C(\C=N\NC)CO
product: C=CC(=C)/C=N/NC.O
barrier: 86.3 ± 0.7 kcal/mol
reaction energy: 14.0 ± 0.6 kcal/mol